Easiest reactions found, calculated (electronic energies, gas phase; products apart; closed-shell steps only; from a machine-learned potential)

C=CC(=C/N)/C(C)=C(/C)CO
* C=C/C(C=N)=C(\C)C(C)CO, activation energy 156 ± 3 kJ/mol; energy change 30 ± 3 kJ/mol
* C=CC1(CN)OCC(C)=C1C, activation energy 281 ± 3 kJ/mol; energy change -12 ± 3 kJ/mol
* CC1=C(C)/C(=C\N)CCOC1, activation energy 309 ± 3 kJ/mol; energy change -10 ± 3 kJ/mol
CC#CC(O)/C(CO)=N/S
* C/C=C1\[C@@H](O)[C@@]1(CO)N=S, activation energy 193 ± 3 kJ/mol; energy change 85 ± 9 kJ/mol
* CC#CC(O)/C(CO)=[NH+]/[S-], activation energy 201 ± 3 kJ/mol; energy change 3 ± 3 kJ/mol
* C/C=C1/OC/C(=N\S)C1O, activation energy 251 ± 3 kJ/mol; energy change -94 ± 3 kJ/mol
* C/C=C1/OC1/C(CO)=N/S, activation energy 321 ± 3 kJ/mol; energy change 26 ± 3 kJ/mol
* CC1=CC(O)/C(=N/S)CO1, activation energy 325 ± 3 kJ/mol; energy change -122 ± 3 kJ/mol
CC(O)OCCF
* CC=O.OCCF, activation energy 198 ± 2 kJ/mol; energy change 51 ± 2 kJ/mol
* CC1OCCO1.F, activation energy 256 ± 2 kJ/mol; energy change 17 ± 2 kJ/mol
* C=COC(C)O.F, activation energy 270 ± 2 kJ/mol; energy change 38 ± 2 kJ/mol
* C=CO.OCCF, activation energy 287 ± 2 kJ/mol; energy change 90 ± 2 kJ/mol
* C=COCCF.O, activation energy 288 ± 2 kJ/mol; energy change 79 ± 2 kJ/mol
* CC(=O)OCCF.[H][H], activation energy 338 ± 2 kJ/mol; energy change 33 ± 2 kJ/mol
C/C=C1/N/C1=C(/N)O
* CCC1=C(C(=N)O)N1, activation energy 169 ± 2 kJ/mol; energy change 11 ± 2 kJ/mol
* C/C=C1/NC1=C=O.N, activation energy 171 ± 2 kJ/mol; energy change 86 ± 2 kJ/mol
CC(Cl)c1ncon1
* CC(Cl)N=C=NC=O, activation energy 235 ± 2 kJ/mol; energy change -16 ± 2 kJ/mol
* C=Cc1ncon1.Cl, activation energy 249 ± 2 kJ/mol; energy change 67 ± 2 kJ/mol
* CC1(Cl)N/C1=N\C=O, activation energy 281 ± 2 kJ/mol; energy change 86 ± 2 kJ/mol
* ClCCc1ncon1, activation energy 329 ± 3 kJ/mol; energy change -4 ± 2 kJ/mol
C=C=N/C(N)=N/C(=C)CC
* C=C=NC(=N)/N=C(\C)CC, activation energy 128 ± 3 kJ/mol; energy change 0 ± 3 kJ/mol
* C=C(CC)N=C=N.CC#N, activation energy 203 ± 3 kJ/mol; energy change -26 ± 3 kJ/mol
* C=C=N[C@@H](N)/N=C1/C[C@H]1C, activation energy 341 ± 9 kJ/mol; energy change 136 ± 3 kJ/mol
C[C@@]1(N)OCC2=C[C@@H]21
* CC(=N)C1C=C1CO, activation energy 121 ± 2 kJ/mol; energy change -56 ± 2 kJ/mol
* C=C1C=C1.CC(N)=O, activation energy 174 ± 3 kJ/mol; energy change -21 ± 2 kJ/mol
* C[C@@]12N[C@]3(CO1)C[C@@H]32, activation energy 288 ± 2 kJ/mol; energy change 43 ± 2 kJ/mol
C/C=N/C1=CC(O)(O)C1Cl
* C/C=N/C(C=C(O)O)=C\Cl, activation energy 132 ± 3 kJ/mol; energy change -54 ± 3 kJ/mol
* C/C=N/C1=CC(=O)C1Cl.O, activation energy 185 ± 3 kJ/mol; energy change 20 ± 3 kJ/mol
* C=C(/N=C/C)C(Cl)C(=O)O, activation energy 255 ± 4 kJ/mol; energy change -99 ± 3 kJ/mol
* C/C=N/C1=C(Cl)C(O)=C1.O, activation energy 308 ± 3 kJ/mol; energy change 213 ± 3 kJ/mol